Isomers by computed energy, kJ/mol (electronic energies, gas phase; best shapes found; from a machine-learned potential, ±2 kJ/mol)

| isomer | energy |
|---|---|
| CCC1[CH-][O+]=[Si](F)O1 | 0 |
| CC[C@@H]1O[Si-]=[O+][C@@H]1F | 30 |
| CC[C]O/[Si-]=[O+]\CF | 349 |

---

| isomer | energy |
|---|---|
| CC(C)=CC(=O)/N=C\O | 0 |
| CC(C)=C/C(O)=N/C=O | 1 |
| CC1(C)C=C(O)N1C=O | 85 |
| CC(C)=C=C(O)NC=O | 107 |

---

| isomer | energy |
|---|---|
| N=C1CC=CCC1 | 0 |
| NC1=CCC=CC1 | 4 |
| CC1C=CCC1=N | 11 |
| NC1C=CC=CC1 | 25 |
| N[C@@]12CC=C[C@@H]1C2 | 70 |
| C=C/C=C\C(=C)N | 83 |
| C/C=C\C1CC1=N | 175 |

---

| isomer | energy |
|---|---|
| CC#CC(C)(CC)CN | 0 |
| CCC1(C)CNC12CC2 | 33 |
| CCC(C)(CN)C1=CC1 | 92 |